Loss of ethane: 11 computed examples (gas phase, electronic energies; closed-shell steps only; machine-learned potential)

barrier in kcal/mol
- CCC1CC/C1=C(/O)NN → CC.NNC(=O)C1=CCC1: 64 ± 1
- CCC/C(=C\O)OC → C=C(C=O)OC.CC: 69 ± 1
- C#C/C(C)=N/NCC → C#CC(=C)N=N.CC: 75 ± 2
- CCC(PC=O)SC → CC.CS/C=P/C=O: 85 ± 1
- CCC(PC=O)SC → CC.CS/C=P\C=O: 85 ± 1
- C=C(C=S)C(C)(O)CC → C=C(C=S)C(C)=O.CC: 88 ± 1
- CC[C@](C)(O)C[C@@](C)(F)Br → CC.CC(=O)CC(C)(F)Br: 89 ± 1
- CC/C(O)=C/C(C)(C)F → CC.CC(C)(F)C=C=O: 93 ± 1
- CCNNC(C)CC → C/C=N\NCC.CC: 100 ± 1
- C=C(C)C(N)(CC)SC → C=C(C)C(=N)SC.CC: 101 ± 1
- CCC(C)(N)C1=NC1 → CC.CC(=N)C1=NC1: 104 ± 1